Ring closure (ring of 6), calculated (gas phase, electronic energies; closed-shell steps only; machine-learned potential)

(barrier, reaction energy; eV)
C=C/C(C)=C(/C)C(=O)O>>CC1=CCOC(O)=C1C  1.26 ± 0.02  +0.46 ± 0.02
N=C([O-])Cc1cccs1>>O=C1CC2=CC([CH-]S2)N1  3.29 ± 0.03  +3.18 ± 0.03
N=C([O-])Cc1cccs1>>O=C1CC2=C[CH-]C(N1)S2  2.73 ± 0.03  +1.96 ± 0.03
C=NC1=CC(N)=NOC1>>NC1=CC2=NCN1OC2  3.42 ± 0.03  +2.76 ± 0.03
O=C=NC#CC=O>>O=C1N=C=C=CO1  1.87 ± 0.02  +1.54 ± 0.02
C#CCCC(=O)/C=C(\C)[O-]>>CC(=O)C1C=[C-]CCC1=O  1.03 ± 0.02  +0.80 ± 0.02
C=C/C(C)=C(/C)C(N)NO>>CC1=CC[NH2+]C(NO)[C-]1C  1.76 ± 0.03  +1.52 ± 0.03
C=C/N=C\C#CC(=C)C>>C=C(C)C1=C=CN=CC1  1.66 ± 0.03  +0.45 ± 0.03
C=CC(N)=C=C(F)C=C>>C=CC1=[C-]C(F)=CC[NH2+]1  2.49 ± 0.03  +1.44 ± 0.03